Computed reactions and their energies (gas phase, electronic energies; relative to the pair in contact; products in contact; machine-learned potential, ±0.7 kcal/mol)

Start: CC(=O)OC1CO1.O=[N+]=O

| product | reaction energy (kcal/mol) | kind |
|---|---|---|
| CC1=[O+]CC(O[N+](=O)[O-])O1 | -37 |  |
| CC#[O+].O=[N+]([O-])OC1CO1 | 8 | substitution at oxygen |


Start: O=[N+]=O.c1ccc(OC2CO2)cc1

| product | reaction energy (kcal/mol) | kind |
|---|---|---|
| O=[N+]([O-])OC/C=[O+]/c1ccccc1 | -18 |  |